Isomers, calculated energies in kcal/mol (gas phase, no zero-point energy; best shapes found; from a machine-learned potential)

C=C(C)C(C)OBC  0.0
C=C(C)CCOBC  1.4 ± 0.6
BOC(CC)C(=C)C  11.8 ± 0.6
C=C(C)C1C[O+]1[BH2-]C  65.2 ± 0.6

CC1NNCC1=C=N  0.0
C/C=N\NCC=C=N  6.2 ± 0.6
C=CNNCC#CN  29.9 ± 0.6
C[C@H]1N[N-]C[C@H]1C#[NH+]  35.9 ± 2.1
CC1[NH2+]NC=C1[C-]=N  70.2 ± 0.6

CC(=O)Cc1cc(N)on1  0.0
C/C(O)=C/c1cc(N)on1  0.3 ± 0.7
CC(=O)C1N/C1=C\C(N)=O  2.6 ± 0.7
CC(=O)CC1=NOC(=N)C1  9.4 ± 0.7
CC(=O)Cc1cc(=N)o[nH]1  15.4 ± 0.7

CCC1C/C(=N\O)CC1=S  0.0
CCC1CC(NO)=CC1=S  1.0 ± 0.7
CCC1C/C(=[NH+]\[O-])CC1=S  12.4 ± 0.7
CC[C@H]1C[C@H](N=O)CC1=S  16.5 ± 0.7
CCC(C)C(=S)CC#[N+][O-]  27.4 ± 0.7
CC[C@H]1C[C@@]2(N=O)C[C@@]12S  44.2 ± 0.7

C=C(C)C(=O)C=C=N  0.0
C=C(C)c1ccno1  1.7 ± 0.6
c1cc(C2CC2)on1  11.2 ± 0.6
CC1=C2ON=CC2C1  49.9 ± 0.6

NC(=O)CF  0.0
N=C(O)CF  12.3 ± 0.3
N/C(O)=C\F  27.5 ± 0.3

CC1=CC(Br)=NC1C  0.0
CC1=C(C)N=C(Br)C1  0.8 ± 0.6
CC1(C)C=CC(Br)=N1  1.5 ± 0.6
CC1=CC(C)C(Br)=N1  2.3 ± 0.6
CC1=NC(Br)=CC1C  4.2 ± 0.6

OC1CCC(F)=N1  0.0
NC1(F)CCC1=O  13.1 ± 0.5
NC1(F)CC=C1O  25.4 ± 0.5
CCC1(F)NC1=O  28.8 ± 0.5
O[C@]12CC[C@@]1(F)N2  42.0 ± 0.5
OC1=[NH+][C-](F)CC1  49.0 ± 2.1

O=C[C@@H]1OC[C@@H](C=O)O1  0.0
O=C[C@]12CO[C@H](O1)[C@H]2O  12.9 ± 0.4
[CH]OC(C=O)(C=O)CO  61.1 ± 0.4

C=C(CC)/C(CC)=N\C  0.0
C=N[C@]1(CC)C[C@H]1CC  10.4 ± 0.6
CCC1=C(CC)N(C)C1  14.1 ± 0.6